Isomers by computed energy, kcal/mol (electronic energies, gas phase; best shapes found; machine-learned potential)

| isomer | energy |
|---|---|
| C[Si@H](N)[C@@](C)(C#N)CN | 0.0 |
| C=C(CC(=N)N)[SiH](C)N | 7.4 ± 0.6 |
| C[SiH](N)/C(=C/N)CC=N | 12.2 ± 0.6 |
| C[Si@H](N)[C@]1(C)CNC1=N | 14.4 ± 0.6 |
| C[Si@H](N)[C@@]1(CN)CC1=N | 37.2 ± 0.6 |

| isomer | energy |
|---|---|
| C=C=CC=O | 0.0 |
| C#C/C=C\O | 6.0 ± 0.2 |
| C=C1C=CO1 | 15.6 ± 0.3 |
| C=C=C=CO | 18.7 ± 0.2 |